[R]CN=C=N with hydroxylamine (addition): computed barriers against R (gas phase, no zero-point energy; relative to separate molecules; closed-shell steps only; lowest routes found; machine-learned potential, ±2 kJ/mol)

R = methoxycarbonyl: COC(=O)CN=C=N.NO → COC(=O)CNC(=N)ON

| R | barrier (kJ/mol) | reaction energy (kJ/mol) |
|---|---|---|
| H | 139 | -104 |
| methyl | 141 | -104 |
| fluoro | 145 | -115 |
| bromo | 146 | -117 |
| cyclopropyl | 149 | -103 |
| mercapto | 150 | -108 |
| methoxycarbonyl | 154 | -111 |
| dimethylphosphino | 155 | -105 |
| isopropyl | 158 | -100 |
| aminomethyl | 159 | -104 |
| dihydroxyboryl | 177 | -99 |